Computed reactions, easiest found (electronic energies, gas phase; closed-shell steps only; ±3 kJ/mol)

C#CC1=C(C)ONN1C
  C#C[C-]1C(C)ON=[N+]1C   Ea = 223 kJ/mol; energy change 27 kJ/mol